Isomers by computed energy, kJ/mol (gas phase, no zero-point energy; best shapes found)

isomer,energy
C/C=C(/SC#N)S(C)(=O)=O,0
C=CC(SC#N)S(C)(=O)=O,5 ± 3
C=CC(SC#N)=S(C)(=O)O,147 ± 3
C=CC1SC(=N)OS1(=C)=O,174 ± 3
C=CC(SC#N)S(=C)(=O)O,196 ± 3

isomer,energy
CCC(=C(C)C)C(C)C,0
C/C=C/C(CC)C(C)C,1 ± 2
CC=C(C(C)C)C(C)C,3 ± 2
CC[C@]1(C(C)C)C[C@H]1C,31 ± 2

isomer,energy
[O+]#C[BH-]1CCC(O)C1,0
O[C@H]1CC[C@@H]2OB2C1,20 ± 2
O[C@H]1CC[C@]2(BO2)C1,23 ± 2
OC1=CCC(O)CB1,45 ± 2
O=C1BCC(O)CC1,60 ± 2
O=C1[BH2-]CC(=[OH+])CC1,112 ± 2

isomer,energy
CC(O)/C=C\ON=O,0
CC(O)/C=C\[N+](=O)[O-],3 ± 2
C/C(O)=C\C=[N+](\[O-])O,6 ± 2
C/C(O)=C/C=[N+](/[O-])O,7 ± 2
CO/[N+]([O-])=C\C=C\O,71 ± 2
C[C@H](O)[C@@H]1C=[N+]([O-])O1,72 ± 2
[O-]/[N+](O)=C/[C@H]1C[C@H]1O,85 ± 2
C[C@H]1O[C@@H]1/C=[N+](/[O-])O,91 ± 2
CC(O)C=C=[N+]([O-])O,157 ± 2

isomer,energy
CC(Br)=C=N,0
CC1(Br)C=N1,51 ± 1
CC#CNBr,137 ± 1

isomer,energy
C/C(=C\C=S)N=C=O,0
O=C1N=C2CCC2S1,18 ± 2
C=C(N=C=O)C1CS1,23 ± 2
C=C(S)C(=C)N=C=O,27 ± 2
C=C(/C=C\S)N=C=O,28 ± 2
C=C(CC=S)N=C=O,32 ± 2
O=C1CC(C2CS2)=N1,91 ± 2
O=C1N=C2CC2CS1,112 ± 2